[R]CC(=O)F with nitrone ([3+2] cycloaddition): computed barriers for 6 substituents R (gas phase, no zero-point energy; relative to separate molecules; lowest routes found; machine-learned potential, ±0.03 eV)

R = dimethylamino: C=[N+](C)[O-].CN(C)CC(=O)F → CN(C)CC1(F)OCN(C)O1

barrier, eV
C=[N+](C)[O-].N#Cc1ccc(CC(=O)F)cc1 → CN1COC(F)(Cc2ccc(C#N)cc2)O1: 0.22
C=[N+](C)[O-].O=C(F)CO → CN1COC(F)(CO)O1: 0.30
C=[N+](C)[O-].CC(=O)OCC(=O)F → CC(=O)OCC1(F)OCN(C)O1: 0.37
C=[N+](C)[O-].CC(=O)F → CN1COC(C)(F)O1: 0.47
C=[N+](C)[O-].CN(C)CC(=O)F → CN(C)CC1(F)OCN(C)O1: 0.48
C=[N+](C)[O-].O=C(F)CC1CC1 → CN1COC(F)(CC2CC2)O1: 0.54